[2+2] cycloaddition, calculated barrier (gas phase, no zero-point energy; relative to the pair in contact; from a machine-learned potential, ±2 kJ/mol)

(barrier; kJ/mol)
C=CCCl.CC#[O+] → CC1=[O+]CC1CCl: 127
C=[NH2+].F/C=C/CCl → F[C@@H]1[NH2+]C[C@H]1CCl: 99
CC#[O+].Cl/C=C/CCl → CC1=[O+][C@@H](CCl)[C@@H]1Cl: 129
C/C=C/CCl.C=[O+]C → C[C@@H]1[C@@H](CCl)C[O+]1C: 38